Hydrogen shift, calculated (gas phase, electronic energies; closed-shell steps only; from a machine-learned potential)

barrier, reaction energy in kcal/mol
C#CC1=[S+][BH2-]CC1=N → C#CC1SBCC1=N: 30 ± 1, -32 ± 1
C=C1NCP1 → C=C1[NH2+]C[P-]1: 54 ± 1, +31 ± 1
C=C1PCN1CCF → C=C1[P-]C[NH+]1CCF: 54 ± 1, +32 ± 1
O=C1CCN=CC1=S → O=C1CC=[N+]=CC1[S-]: 58 ± 2, +44 ± 2
CCB1CCN/C1=C\O → CC[B-]1=CC[NH2+]/C1=C\O: 60 ± 1, +34 ± 1
N#CC1CSC1 → N#C[C-]1C[SH+]C1: 72 ± 1, +72 ± 1
C=C1C/C(=C\C)CN1 → C=C1[CH-]/C(=C\C)C[NH2+]1: 74 ± 1, +44 ± 1
C[C@@]12CO[C@@H](C1)NN2 → C[C@@]12[CH-][C@@H]([NH2+]N1)OC2: 79 ± 1, +66 ± 1
ClCC1(Cl)CCCN1 → ClCC1(Cl)C[CH-]C[NH2+]1: 85 ± 1, +80 ± 1
C=C1OCc2ncc(C)nc21 → CC1=C=[N+]=C2COC(C)=C2[N-]1: 132 ± 1, +65 ± 2